Lowest calculated barriers found (gas phase, electronic energies; reactants and products apart; closed-shell steps only; machine-learned potential)

C=C1NO[C@@H](C)[C@@H]1C

| product | barrier (kJ/mol) | reaction energy (kJ/mol) | kind |
|---|---|---|---|
| CC1CC1=N.CC=O | 221 ± 9 | 34 ± 2 | loss of acetaldehyde |
| C=CC(C)/C(C)=[NH+]\[O-] | 282 ± 2 | 41 ± 2 |  |
| C=C(NO)/C(C)=C/C | 333 ± 2 | 37 ± 2 |  |

---

C=C1NN=C1Cl.CC1=C2C(F)=[PH]12

| product | barrier (kJ/mol) | reaction energy (kJ/mol) | kind |
|---|---|---|---|
| CC1=C(C2(C)NN=C2Cl)C(F)=P1 | 48 ± 4 | -293 ± 4 |  |

---

CNOC1(Br)CN1

| product | barrier (kJ/mol) | reaction energy (kJ/mol) | kind |
|---|---|---|---|
| Br.CNOC1=NC1 | 133 ± 2 | 99 ± 2 | loss of hydrogen bromide |
| CNOC(=N)CBr | 188 ± 2 | -115 ± 2 |  |
| C/N=C(/Br)ONC | 259 ± 2 | -53 ± 2 |  |
| C/N=C(\Br)ONC | 269 ± 2 | -80 ± 2 |  |

---

CC1=C(O)CC(F)O1

| product | barrier (kJ/mol) | reaction energy (kJ/mol) | kind |
|---|---|---|---|
| Cc1occc1O.F | 211 ± 2 | 17 ± 2 | loss of hydrogen fluoride |
| CC(=O)[C@@]1(O)C[C@@H]1F | 263 ± 9 | 56 ± 2 | [1,3] shift of a group |
| CC1=C(O)[CH-]C(F)[OH+]1 | 357 ± 2 | 310 ± 2 | hydrogen shift |
| C=C=C(O)CC(O)F | 358 ± 2 | 94 ± 2 |  |
| CC(=C=O)OC(C)F | 377 ± 2 | 77 ± 2 |  |